Computed reactions, easiest found (electronic energies, gas phase; relative to separate molecules; products apart, ions in contact; closed-shell steps only; from a machine-learned potential)

reaction, reaction energy, barrier (kcal/mol)
C1=CCNSC=1.C=C/C=C(\C)S -> C[C@@]1(S)C=CCC2=CCNS[C@H]21 | -76 ± 1 | 15 ± 1
C=C(N)CF -> CC(=N)CF | -3 ± 1 | 64 ± 1
C=C(N)CF -> C/C(N)=C/F | -1 ± 1 | 70 ± 1
C=C(N)CF -> NC1(F)CC1 | +6 ± 1 | 72 ± 2
C=C(N)CF -> [CH-]=C([NH3+])CF | +74 ± 1 | 79 ± 1
C=C(N)CF -> C=C([NH3+])[CH-]F | +67 ± 1 | 81 ± 1
C=C(N)CF -> FCC1CN1 | +17 ± 1 | 82 ± 1
C=C(N)CF -> N[C@@H]1C[C@H]1F | +14 ± 1 | 86 ± 1
C=C(N)CF -> C=C(F)CN | +4 ± 1 | 89 ± 1
C#CC#COC(=C)CC -> C#CC=C=O.C#CCC | +4 ± 1 | 43 ± 1
C#CC#COC(=C)CC -> C#CC=C=O.C=C=CC | +3 ± 1 | 46 ± 1
C#CC#COC(=C)CC -> C#CC1=[C-][O+]=C(CC)C1 | +17 ± 1 | 47 ± 1
C#CC#COC(=C)CC -> CCC1=[O+][C-]=C=C=CC1 | +64 ± 1 | 65 ± 1
CC[C@@H](Cl)[C@@](Cl)(NC)C(C)C -> CCC(Cl)/C(=[NH+]\C)C(C)C.[Cl-] | +3 ± 1 | 15 ± 1
CC[C@@H](Cl)[C@@](Cl)(NC)C(C)C -> C/N=C(\Cl)C(C)C.CCCCl | +9 ± 1 | 82 ± 1
CC[C@@H](Cl)[C@@](Cl)(NC)C(C)C -> CCC(Cl)C(Cl)=C(C)C.CN | +17 ± 1 | 85 ± 1
CN[C@@H]1O[C@]1(C)CBr -> C/N=C/C(C)(O)CBr | -16 ± 1 | 24 ± 1
CN[C@@H]1O[C@]1(C)CBr -> C/[NH+]=C/C1(C)CO1.[Br-] | +9 ± 1 | 28 ± 1
CN[C@@H]1O[C@]1(C)CBr -> C=C(CBr)C(O)NC | -6 ± 1 | 62 ± 1
CN[C@@H]1O[C@]1(C)CBr -> CNC(O)/C(C)=C\Br | -7 ± 1 | 64 ± 1
CNC1=CSC1F -> CN/C(C=S)=C\F | -7 ± 1 | 23 ± 1
CNC1=CSC1F -> C=[NH+][C-]1CSC1F | +24 ± 1 | 54 ± 1
CNC1=CSC1F -> C/N=C1/CSC1F | -7 ± 1 | 68 ± 1
CNC1=CSC1F -> C#CNC.FC=S | +39 ± 1 | 84 ± 1
CNC1=CSC1F -> CN=C=CSCF | +6 ± 1 | 102 ± 1
C[C@@](O)(S)C[C@@H](S)CF -> CC(=S)CC(S)CF.O | +10 ± 1 | 41 ± 1
C[C@@](O)(S)C[C@@H](S)CF -> CC(=O)CC(S)CF.S | +8 ± 1 | 44 ± 1
C[C@@](O)(S)C[C@@H](S)CF -> C/C(O)=C/C(S)CF.S | +15 ± 1 | 56 ± 1
C[C@@](O)(S)C[C@@H](S)CF -> C[C@@](O)(S)C[C@H](F)CS | -4 ± 1 | 61 ± 1
C[C@@](O)(S)C[C@@H](S)CF -> C=C(S)CC(C)(O)S.F | +9 ± 1 | 64 ± 1
C[C@@](O)(S)C[C@@H](S)CF -> C=C(S)CC(S)CF.O | +14 ± 1 | 72 ± 1
C[C@@](O)(S)C[C@@H](S)CF -> CC(=O)S.CC(S)CF | +3 ± 1 | 91 ± 1
C=C(C)C1(C)COCO1 -> C=C(C)C(=C)COCO | +8 ± 1 | 63 ± 1
C=C(C)C1(C)COCO1 -> CC1(C)[C@@H]2OC[C@@]1(C)O2 | +6 ± 1 | 66 ± 2
C=C(C)C1(C)COCO1 -> C=C(C)C(C)COC=O | -15 ± 1 | 76 ± 2
C=C(C)C1(C)COCO1 -> C=C(C)C(C)(C)OC=O | -17 ± 1 | 88 ± 2
C=C(C)C1(C)COCO1 -> C=CC.CC1=COCO1 | +25 ± 1 | 115 ± 1
CC(C)C(S)SCF -> CC(C)C=S.FCS | +21 ± 1 | 44 ± 1
CC(C)C(S)SCF -> CC(C)=CSCF.S | +17 ± 1 | 62 ± 1
CC(C)C(S)SCF -> CCC.FCSC=S | +19 ± 1 | 79 ± 1
CC(C)C(S)SCF -> C[C@H](S)[C@@H](C)SCF | -1 ± 1 | 94 ± 1
C=C1CCS[C@@H](SC)[C@]1(N)F -> C=C1CCSC(SC)=C1N.F | +6 ± 1 | 41 ± 1
C=C1CCS[C@@H](SC)[C@]1(N)F -> C=C1CCSC(SC)C1=N.F | +14 ± 1 | 42 ± 1
C=C1CCS[C@@H](SC)[C@]1(N)F -> C=C1CCS[C-](SC)C1([NH3+])F | +52 ± 1 | 71 ± 1
C=C1CCS[C@@H](SC)[C@]1(N)F -> C=C1CC[C@@H](SSC)[C@]1(N)F | -5 ± 1 | 80 ± 1
C=C1CCS[C@@H](SC)[C@]1(N)F -> C=CCCSC(SC)C(=N)F | +17 ± 1 | 106 ± 1
[C-]#[N+]NC=N.[SiH3]/C=C/C=S -> N=C[N-][N+]#CC(C=S)C[SiH3] | -13 ± 1 | 31 ± 1
CC[C@@]1(C)N(C)[C@]1(O)S -> CCC(C)(NC)C(O)=S | -22 ± 1 | 26 ± 1
CC[C@@]1(C)N(C)[C@]1(O)S -> CCC(C)(NC)C(=O)S | -27 ± 1 | 34 ± 1
CC[C@@]1(C)N(C)[C@]1(O)S -> CCC1(C)C(=S)N1C.O | +8 ± 1 | 36 ± 1
CC[C@@]1(C)N(C)[C@]1(O)S -> CCC1(C)C(=O)N1C.S | +10 ± 1 | 41 ± 1
CC[C@@]1(C)N(C)[C@]1(O)S -> CCC(C)N(C)C(O)=S | -36 ± 1 | 55 ± 1
CC[C@@]1(C)N(C)[C@]1(O)S -> C=C(CC)C(O)(S)NC | -9 ± 1 | 60 ± 1